Computed reactions, easiest found (gas phase, electronic energies; products apart; closed-shell steps only; ±0.6 kcal/mol)

COC1C=C(C)N=C[SiH2]1

| product | reaction energy (kcal/mol) | barrier (kcal/mol) |
|---|---|---|
| COC1=CC(C)=NC[SiH2]1 | -13 | 31 |
| CO[C@]12CC(C)=N[C@H]1[SiH2]2 | +8 | 52 |
| CO.Cc1cc[siH]cn1 | +3 | 55 |


CCC(N)(C#N)CSN

| product | reaction energy (kcal/mol) | barrier (kcal/mol) |
|---|---|---|
| CCC1(N)CSNC1=N | -2 | 68 |
| C/C=C(/C#N)CSN.N | +13 | 76 |
| CCC(C#N)(CN)SN | 0 | 89 |